Easiest reactions found, calculated (gas phase, no zero-point energy; reactants and products apart)

**CC1C=c2oc(=O)[nH]c2=N1**
  CC1=Nc2[nH]c(=O)oc2C1   barrier 35.8 ± 0.7 kcal/mol, ΔE = 9.6 ± 0.7 kcal/mol  ([1,5] hydrogen shift)
  Cc1cc2oc(=O)[nH]c2[nH]1   barrier 42.4 ± 0.7 kcal/mol, ΔE = 3.1 ± 0.7 kcal/mol  ([1,5] hydrogen shift)
  CC1C=Nc2[nH]c(=O)oc21   barrier 51.1 ± 0.7 kcal/mol, ΔE = 14.5 ± 0.7 kcal/mol  ([1,5] shift of a group)
  CC1C=c2oc(O)nc2=N1   barrier 59.1 ± 0.7 kcal/mol, ΔE = 18.0 ± 0.7 kcal/mol  ([1,3] hydrogen shift)
  Cn1ccc2oc(=O)[nH]c21   barrier 62.7 ± 0.7 kcal/mol, ΔE = 10.2 ± 0.7 kcal/mol  ([1,5] shift of a group)
  CC1C=C(O)C(N=C=O)=N1   barrier 75.6 ± 0.7 kcal/mol, ΔE = 6.0 ± 0.7 kcal/mol
  CC1C=C2OC(=O)N=C2N1   barrier 81.0 ± 0.7 kcal/mol, ΔE = -1.1 ± 0.7 kcal/mol  ([1,3] hydrogen shift)

**N=C(CCO)CCO**
  C=C(N)CCO.C=O   barrier 34.0 ± 0.6 kcal/mol, ΔE = 22.8 ± 0.6 kcal/mol  (loss of formaldehyde)
  C=CC(=N)CCO.O   barrier 66.2 ± 0.6 kcal/mol, ΔE = 15.2 ± 0.6 kcal/mol  (loss of water)
  N/C(=C\CO)CCO   barrier 69.7 ± 0.6 kcal/mol, ΔE = 4.7 ± 0.6 kcal/mol  ([1,3] hydrogen shift)
  N[C@@]1(CCO)C[C@@H]1O   barrier 78.6 ± 0.6 kcal/mol, ΔE = 13.9 ± 0.6 kcal/mol
  N=C(CC=O)CCO.[H][H]   barrier 92.6 ± 0.6 kcal/mol, ΔE = 27.6 ± 0.6 kcal/mol  (loss of hydrogen)
  CCO.N#CCCO   barrier 106.3 ± 0.6 kcal/mol, ΔE = 8.2 ± 0.6 kcal/mol  (loss of ethanol)

**OC1=CCC1=C=S**
  C=CC(O)=C=C=S   barrier 31.5 ± 0.6 kcal/mol, ΔE = -8.7 ± 0.5 kcal/mol  (ring opening)
  O=C=CCC#CS   barrier 36.0 ± 0.5 kcal/mol, ΔE = 1.1 ± 0.5 kcal/mol
  O=C1C=C/C1=C/S   barrier 72.2 ± 0.6 kcal/mol, ΔE = -15.3 ± 0.5 kcal/mol
  OC1=CC=C1C=S   barrier 74.0 ± 0.5 kcal/mol, ΔE = 23.2 ± 0.5 kcal/mol  ([1,3] hydrogen shift)
  O=C=CCC=C=S   barrier 74.1 ± 0.5 kcal/mol, ΔE = -12.0 ± 0.5 kcal/mol

**CN1C[C@@H](C(F)=S)[C@]1(C)O**
  C/C(O)=[N+](\C)C/C=C(/F)[S-]   barrier 31.6 ± 0.7 kcal/mol, ΔE = 1.5 ± 0.7 kcal/mol  (ring opening)
  CC(=O)N(C)CCC(F)=S   barrier 36.2 ± 0.7 kcal/mol, ΔE = -23.1 ± 0.7 kcal/mol
  CNCC(C(C)=O)C(F)=S   barrier 37.2 ± 0.7 kcal/mol, ΔE = -8.0 ± 0.7 kcal/mol

**C=C/N=C(\CC)C1=NC1**
  C/C=N\C(=C\C)C1=NC1   barrier 39.3 ± 0.6 kcal/mol, ΔE = -1.1 ± 0.6 kcal/mol  ([1,5] hydrogen shift)

**CC(=S)CC(O)(C=N)ON**
  CC(=S)C[C@@]1(ON)O[C@H]1N   barrier 33.0 ± 0.7 kcal/mol, ΔE = 13.1 ± 0.7 kcal/mol
  C=C(C)SN/C=C(\O)ON   barrier 40.0 ± 0.7 kcal/mol, ΔE = 18.3 ± 0.7 kcal/mol  ([3,3] sigmatropic shift)
  CC(=S)C[C@@]1(O)ON[C@@H]1N   barrier 50.4 ± 0.7 kcal/mol, ΔE = 0.5 ± 0.7 kcal/mol
  CC(=S)CC(=O)C=N.NO   barrier 52.3 ± 0.7 kcal/mol, ΔE = 13.6 ± 0.7 kcal/mol

**CC1=C(C(C)Br)CC1**
  C=C(C)C(=C)C(C)Br   barrier 37.5 ± 0.6 kcal/mol, ΔE = -4.6 ± 0.6 kcal/mol  (ring opening)
  Br.C=C1CC/C1=C/C   barrier 39.1 ± 0.6 kcal/mol, ΔE = 22.0 ± 0.6 kcal/mol  (loss of hydrogen bromide)
  Br.C/C=C1\CC=C1C   barrier 40.0 ± 0.6 kcal/mol, ΔE = 20.9 ± 0.6 kcal/mol  (loss of hydrogen bromide)
  Br.C=CC1=C(C)CC1   barrier 42.3 ± 0.6 kcal/mol, ΔE = 18.8 ± 0.6 kcal/mol  (loss of hydrogen bromide)
  C=C(C)/C(=C/C)CBr   barrier 64.8 ± 0.6 kcal/mol, ΔE = -6.0 ± 0.6 kcal/mol
  C=C.CC#CC(C)Br   barrier 81.9 ± 2.1 kcal/mol, ΔE = 34.5 ± 0.6 kcal/mol  (retro-[2+2] cycloaddition)

**CC1(C)SP[C@@H]2O[C@@H]21**
  CC1(C)SP=CC1O   barrier 47.3 ± 0.6 kcal/mol, ΔE = -21.6 ± 0.6 kcal/mol
  CC1(C)SPC1C=O   barrier 53.3 ± 2.1 kcal/mol, ΔE = -9.6 ± 0.6 kcal/mol
  CC1(C)SPCC1=O   barrier 58.9 ± 2.1 kcal/mol, ΔE = -31.2 ± 0.6 kcal/mol
  C=C(C)[C@H]1O[C@H]1PS   barrier 62.5 ± 0.6 kcal/mol, ΔE = 16.1 ± 0.6 kcal/mol
  CC1(C)CC2OP2S1   barrier 63.2 ± 2.1 kcal/mol, ΔE = -28.8 ± 0.6 kcal/mol

**CC(=O)P1NO1.S=C1CCOC1**
  CC(O)(SC1=CCOC1)P1NO1   barrier 16.6 ± 0.8 kcal/mol, ΔE = -12.6 ± 0.9 kcal/mol  (addition)
  C=C(OSC1CCOC1)P1NO1   barrier 40.2 ± 0.8 kcal/mol, ΔE = 6.8 ± 0.9 kcal/mol  (addition)

**CC[C@@](C)(O)C=C=C[C@H](N)F**
  CCC(C)(O)C=C=CC=N.F   barrier 46.3 ± 0.8 kcal/mol, ΔE = 11.8 ± 0.8 kcal/mol  (loss of hydrogen fluoride)
  C#CCC(C)(O)CC.N=CF   barrier 56.5 ± 0.8 kcal/mol, ΔE = 19.7 ± 0.8 kcal/mol
  C=C=CC(N)F.CCC(C)=O   barrier 80.7 ± 0.8 kcal/mol, ΔE = 14.1 ± 0.8 kcal/mol

**NC#CC(N)/C=C/N**
  N[C]/C=C(N)\C=C\N   barrier 52.7 ± 0.6 kcal/mol, ΔE = -2.8 ± 0.6 kcal/mol  ([1,2] hydrogen shift)
  N=C[C@@H]1/C(=C/N)[C@H]1N   barrier 57.1 ± 0.6 kcal/mol, ΔE = -3.7 ± 0.6 kcal/mol
  N=C[C@@H]1/C(=C/N)[C@@H]1N   barrier 57.9 ± 0.6 kcal/mol, ΔE = -4.2 ± 0.6 kcal/mol
  C#CN.N=C/C=C\N   barrier 75.0 ± 0.6 kcal/mol, ΔE = 9.3 ± 0.6 kcal/mol

**Cc1n[nH][nH]so1.[C-]#[N+]C(=N)C(F)=C=O**
  [C-]#[N+]C(=N)C(F)C(=O)[NH+]1N=C(C)OS[N-]1   barrier 29.4 ± 1.1 kcal/mol, ΔE = -10.1 ± 1.1 kcal/mol  (addition)